Substituent effects on [R]C=CCCl with acetaldehyde enolate, calculated (electronic energies, gas phase; relative to the pair in contact; products in contact; lowest routes found; machine-learned potential, ±0.7 kcal/mol)

R = methoxy: C=C[O-].CO/C=C/CCl → C=COC(C=C)OC.[Cl-]

| R | barrier (kcal/mol) | reaction energy (kcal/mol) |
|---|---|---|
| acetyl | 7 | -24 |
| hydroxymethyl | 9 | -33 |
| propargyl | 14 | -13 |
| cyanomethyl | 16 | -25 |
| methoxycarbonyl | 17 | -12 |
| methoxy | 17 | -26 |
| 4-fluorophenyl | 18 | -23 |
| ethynyl | 21 | -19 |